[4+2] cycloaddition, calculated reaction energy and barrier (gas phase, electronic energies; relative to separate molecules; closed-shell steps only; ±0.8 kcal/mol)

(reaction energy, barrier; kcal/mol)
- C#CC=C(N)N.CP1COC1=S → CP1COC12C=C=CC(N)(N)S2: 6, 17
- BrC#CC1CN1.CC=C=C=CO → C[C@H]1C#C[C@@H](O)C([C@H]2CN2)=C1Br: -35, 28
- CC#CCC(N)=O.c1c[nH]cn1 → CC1=C(CC(N)=O)[C@H]2N=C[C@@H]1N2: -8, 30
- C=CC(=C)OC.CC(=O)NCl → COC1=CCOC(C)(NCl)C1: -14, 34
- C=C/C=C/OC.NC(=O)CCCl → CO[C@H]1C=CC[C@@](N)(CCCl)O1: -7, 37
- C=C1OC=C1C.N=C(S)C(N)Cl → CC1=C2CN[C@](S)([C@@H](N)Cl)[C@@H]1O2: 14, 38
- CCC(N)=O.c1ccncc1 → CCC1(N)OC2C=CN1C=C2: 53, 64